C=C=CC#N with 8 partners: lowest computed barriers found (gas phase, no zero-point energy; relative to separate molecules; from a machine-learned potential, ±0.6 kcal/mol)

- vinyl alcohol → C/C(=C\C#N)CC=O (barrier 22.3 kcal/mol, reaction energy -48.7 kcal/mol)
- ozone → C=C1OOOC1C#N (barrier 7.7 kcal/mol, reaction energy -61.1 kcal/mol)
- dimethylamine → C=C([CH-]C#N)[NH+](C)C (barrier 9.6 kcal/mol, reaction energy -3.3 kcal/mol)
- methyl vinyl ether → C#C[C@H](C#N)[C@@H](C)OC (barrier 35.6 kcal/mol, reaction energy -18.7 kcal/mol)
- methyl azide → C=C1C(C#N)N=NN1C (barrier 17.0 kcal/mol, reaction energy -39.4 kcal/mol)
- 1,3-butadiene → N#C/C=C1/CC=CCC1 (barrier 21.9 kcal/mol, reaction energy -60.6 kcal/mol)
- aniline → C=C[C@H](C#N)[C@H]1C=CC=CC1=N (barrier 38.9 kcal/mol, reaction energy -8.7 kcal/mol)
- hydrogen fluoride → C=C(F)CC#N (barrier 48.3 kcal/mol, reaction energy -26.0 kcal/mol)